Computed activation energies (gas phase, electronic energies)

{"reactant": "Cl[C@]1(Br)CSC2=N[C@@H]21", "reactions_kcal_mol": [{"product": "C=C(Cl)Br.S=C1C=N1", "barrier": 45.2, "error": 0.6, "type": "retro-[4+2] cycloaddition"}, {"product": "Br.ClC1=CSC2=NC12", "barrier": 51.6, "error": 2.1, "type": "loss of hydrogen bromide"}, {"product": "N=C1SCC(Cl)=C1Br", "barrier": 53.9, "error": 0.6}]}